Lowest calculated barriers found (gas phase, no zero-point energy; reactants and products apart; closed-shell steps only)

CC1=C(O)CCC(F)(Cl)C1
1. CC1=C(O)CCC(F)=C1.Cl; barrier 2.34 ± 0.03 eV, ΔE = +0.90 ± 0.03 eV
2. C[C@H]1C[C@@](F)(Cl)CCC1=O; barrier 2.80 ± 0.03 eV, ΔE = -0.38 ± 0.03 eV
3. C=C1CC(F)(Cl)CCC1=O.[H][H]; barrier 2.81 ± 0.03 eV, ΔE = +1.25 ± 0.03 eV
4. C[C@H]1C[C@](F)(Cl)CCC1=O; barrier 2.81 ± 0.03 eV, ΔE = -0.38 ± 0.03 eV
5. CC1=C(O)CCC(Cl)=C1.F; barrier 2.91 ± 0.03 eV, ΔE = +0.65 ± 0.03 eV
6. CC1=C=CCC(F)(Cl)C1.O; barrier 3.84 ± 0.03 eV, ΔE = +2.55 ± 0.03 eV
7. CCC(F)(Cl)CC(C)=C=O; barrier 4.03 ± 0.03 eV, ΔE = +0.80 ± 0.03 eV
C/N=C(\N)C=O.NPCCCO
1. CNC(=[NH2+])C([O-])OCCCPN; barrier 0.81 ± 0.04 eV, ΔE = +0.02 ± 0.04 eV
CCC(F)(CS)N=O
1. CCC1(F)CS[NH+]1[O-]; barrier 1.28 ± 0.09 eV, ΔE = +0.59 ± 0.03 eV
2. C=C(F)CC.O=NS; barrier 2.05 ± 0.02 eV, ΔE = +0.85 ± 0.02 eV
3. C=C.O/N=C(/F)CS; barrier 2.15 ± 0.02 eV, ΔE = +0.60 ± 0.02 eV
4. C/C=C(\CS)N=O.F; barrier 2.79 ± 0.02 eV, ΔE = +0.42 ± 0.02 eV
CN(C#CO)C1=C(N)C1
1. C=C([C]N)N(C)C#CO; barrier 1.20 ± 0.03 eV, ΔE = -0.16 ± 0.03 eV
2. C[N+](=C=C[O-])C1=C(N)C1; barrier 2.31 ± 0.03 eV, ΔE = -0.53 ± 0.03 eV
3. CN(C#C[O-])C1CC1=[NH2+]; barrier 2.57 ± 0.03 eV, ΔE = -0.05 ± 0.09 eV
4. CC(=C=N)N(C)C#CO; barrier 3.34 ± 0.03 eV, ΔE = -1.05 ± 0.03 eV
CCCC#CC(=N)F
1. C=C.C=C=CC(=N)F; barrier 2.54 ± 0.03 eV, ΔE = +1.03 ± 0.03 eV
2. CCCC(F)=C=C=N; barrier 2.83 ± 0.02 eV, ΔE = +0.51 ± 0.02 eV
3. CCC=C=C=C=N.F; barrier 3.38 ± 0.02 eV, ΔE = +1.37 ± 0.03 eV
4. CCC/C=C1N=C/1F; barrier 3.84 ± 0.02 eV, ΔE = +1.28 ± 0.02 eV
C=N/C=C(\C)CC=N
1. C=[NH+][CH-]C(=C)CC=N; barrier 2.13 ± 0.03 eV, ΔE = +1.07 ± 0.02 eV
2. C=NC1NCCC1=C; barrier 3.16 ± 0.09 eV, ΔE = -0.09 ± 0.02 eV
3. C[C@]12C=NCN[C@@H]1C2; barrier 3.20 ± 0.02 eV, ΔE = +1.86 ± 0.02 eV
4. C#N.C=NC=C(C)C; barrier 4.32 ± 0.03 eV, ΔE = +0.33 ± 0.02 eV
ClC1=C(Cl)[SiH]1C1CC1
1. ClC#C[SiH](Cl)C1CC1; barrier 2.17 ± 0.02 eV, ΔE = -1.66 ± 0.03 eV
2. C=CC[SiH]1C(Cl)=C1Cl; barrier 2.63 ± 0.09 eV, ΔE = -0.20 ± 0.02 eV
3. Cl/C=C(\Cl)[SiH]=C1CC1; barrier 2.99 ± 0.02 eV, ΔE = +0.69 ± 0.02 eV
C=C1CC(C)CCC1(F)F
1. C=CCCC(F)(F)C(=C)C; barrier 2.68 ± 0.03 eV, ΔE = +1.01 ± 0.03 eV
2. C=C(C)C(F)(F)C/C=C/C; barrier 3.06 ± 0.03 eV, ΔE = +0.92 ± 0.03 eV
3. C=C(C)C(F)(F)C/C=C\C; barrier 3.16 ± 0.03 eV, ΔE = +0.96 ± 0.03 eV
4. C[C@H]1C[C@@]2(C)[C@@H]1CC2(F)F; barrier 4.60 ± 0.03 eV, ΔE = +1.17 ± 0.03 eV
CO/C=C/OC(C)N
1. CC=N.COCC=O; barrier 1.60 ± 0.03 eV, ΔE = +0.35 ± 0.02 eV
2. CC=N.CO/C=C/O; barrier 1.99 ± 0.02 eV, ΔE = +0.70 ± 0.02 eV
3. C.CO/C=C/OC=N; barrier 4.04 ± 0.09 eV, ΔE = +0.45 ± 0.02 eV
CC=C=NCC(=N)F
1. CCC1=NCC(F)=N1; barrier 2.23 ± 0.02 eV, ΔE = -1.27 ± 0.02 eV
2. CC=C=NCC#N.F; barrier 2.33 ± 0.02 eV, ΔE = +0.22 ± 0.02 eV
3. C/C=C1/N=C(F)CN1; barrier 2.83 ± 0.02 eV, ΔE = -0.87 ± 0.02 eV
4. CC=C=NC=C=N.F; barrier 2.84 ± 0.02 eV, ΔE = +1.31 ± 0.03 eV
5. C=CC1=NCC(F)N1; barrier 3.81 ± 0.02 eV, ΔE = -1.12 ± 0.02 eV
C=CC=C=C1OC(C)(O)CS1
1. C=C/C=C/C(=O)SCC(C)=O; barrier 1.56 ± 0.03 eV, ΔE = -1.25 ± 0.03 eV
2. C=C/C=C\C(=O)SCC(C)=O; barrier 1.56 ± 0.03 eV, ΔE = -1.18 ± 0.03 eV
3. CC1(O)CS/C(=C2\C=CC2)O1; barrier 1.65 ± 0.03 eV, ΔE = -0.24 ± 0.03 eV
4. C=CC=C=C(O)SCC(C)=O; barrier 1.99 ± 0.03 eV, ΔE = +0.25 ± 0.03 eV
5. CC1(O)CSC/C=C\C#CO1; barrier 2.00 ± 0.03 eV, ΔE = +0.58 ± 0.03 eV
6. C=C/C=C/C(=O)SCC(=C)O; barrier 2.14 ± 0.04 eV, ΔE = -0.84 ± 0.03 eV
7. C=CC=C=C(O)SCC(=C)O; barrier 2.44 ± 0.03 eV, ΔE = +0.77 ± 0.03 eV
8. CC1(O)CSC/C=C/C#CO1; barrier 2.96 ± 0.03 eV, ΔE = +1.92 ± 0.03 eV
CCB(C)CC.O=C=CCCCl
1. CCB(C)[C@H](C)[C@H](C=O)CCCl; barrier 2.43 ± 0.09 eV, ΔE = -0.92 ± 0.04 eV
2. CCB(C)CCC(=O)CCCCl; barrier 2.57 ± 0.04 eV, ΔE = -1.26 ± 0.04 eV
3. CCB(CC)CC(=O)CCCCl; barrier 2.63 ± 0.04 eV, ΔE = -1.33 ± 0.04 eV